Calculated barriers for different R in [R]C=O with phosphaethene (addition) (electronic energies, gas phase; relative to separate molecules; lowest routes found; machine-learned potential)

R = oxiranyl: C=P.O=CC1CO1 → C=P[C@H](O)[C@@H]1CO1

| R | barrier (kcal/mol) | reaction energy (kcal/mol) |
|---|---|---|
| difluoromethyl | 29.4 ± 0.5 | -21.2 ± 0.5 |
| H | 31.2 ± 0.3 | -19.6 ± 0.3 |
| chloromethyl | 31.5 ± 0.4 | -18.5 ± 0.4 |
| fluoromethyl | 33.5 ± 0.4 | -18.7 ± 0.4 |
| carboxymethyl | 34.3 ± 0.6 | -17.2 ± 0.6 |
| oxiranyl | 35.1 ± 0.5 | -16.4 ± 0.5 |
| methyl | 35.6 ± 0.3 | -14.2 ± 0.3 |
| ethyl | 36.4 ± 0.4 | -13.8 ± 0.4 |
| 4-fluorophenyl | 36.6 ± 0.8 | -11.2 ± 0.8 |
| acetoxy | 38.4 ± 0.6 | -13.6 ± 0.6 |